Computed reactions, easiest found (gas phase, electronic energies; relative to separate molecules; ±0.7 kcal/mol)

COC(=O)/C=C\N.O=CO

| product | barrier (kcal/mol) | reaction energy (kcal/mol) |
|---|---|---|
| COC(=O)CC(N)OC=O | 18.7 | -8.5 |
| COC(=O)C(C=N)C(O)O | 46.2 | 7.6 |
| COC(=O)C(CN)OC=O | 59.8 | 0.4 |
| COC(=O)C(C=N)OCO | 72.0 | 22.6 |